Loss of methanethiol, calculated (electronic energies, gas phase; products apart; closed-shell steps only; machine-learned potential)

barrier, reaction energy in kcal/mol
CS[C@](N)(O)[C@@]1(CN)CCO1 → CS.NCC1(C(N)=O)CCO1: 27.1 ± 0.8, -2.1 ± 0.8
CS[C@](N)(O)[C@@]1(CN)CCO1 → CS.N=C(O)C1(CN)CCO1: 36.5 ± 0.8, 13.6 ± 0.8
C=CC(C)(ON(C)C)SC → C=CC(=C)ON(C)C.CS: 53.8 ± 2.1, 18.5 ± 0.7
CSC1(PCBr)CC1 → BrCP=C1CC1.CS: 63.3 ± 0.6, 32.5 ± 0.6
C=CC(C)(ON(C)C)SC → C=C=C(C)ON(C)C.CS: 65.6 ± 2.1, 36.2 ± 0.7